Computed reactions, easiest found (gas phase, electronic energies; relative to separate molecules; products apart, ions in contact; closed-shell steps only)

{"reactant": "CCCC1=CNO1.ClC1=NNN1Cl", "reactions_kcal_mol": [{"product": "CCC[C@]1([C@]2(Cl)NNN2Cl)C=NO1", "reaction_energy": -28.3, "barrier": 20.2, "error": 0.9, "type": "addition"}, {"product": "CCCC1=CN(C2(Cl)NNN2Cl)O1", "reaction_energy": -13.9, "barrier": 47.2, "error": 1.0, "type": "addition"}]}


{"reactant": "CC(S)NOCP", "reactions_kcal_mol": [{"product": "C/C=N/OCP.S", "reaction_energy": 8.3, "barrier": 48.4, "error": 0.5, "type": "loss of hydrogen sulfide"}, {"product": "C=P.CC(S)NO", "reaction_energy": 14.7, "barrier": 55.0, "error": 0.5}, {"product": "CC(=N)S.OCP", "reaction_energy": -24.2, "barrier": 56.9, "error": 0.6}, {"product": "CC(NS)OCP", "reaction_energy": -23.0, "barrier": 57.7, "error": 0.5}]}


{"reactant": "C=C1C(C)C1(C)C", "reactions_kcal_mol": [{"product": "C/C=C1\\CC1(C)C", "reaction_energy": -1.8, "barrier": 41.5, "error": 2.0, "type": "[1,3] shift of a group"}, {"product": "C=C(C)C(=C)CC", "reaction_energy": -19.2, "barrier": 56.3, "error": 2.0}, {"product": "C=CC(C)=C(C)C", "reaction_energy": -18.9, "barrier": 70.9, "error": 0.3}]}


{"reactant": "CCC(=S)N=S.NOC(N)=C=O", "reactions_kcal_mol": [{"product": "CC/C(N=S)=[S+]/C([O-])=C(/N)ON", "reaction_energy": -36.4, "barrier": 6.6, "error": 2.3, "type": "addition"}, {"product": "CC/C(=N/S)SNOC(N)=C=O", "reaction_energy": -29.2, "barrier": 8.7, "error": 2.2, "type": "addition"}]}


{"reactant": "CC1(C)N=C1S.C[C@H](N)[C@@]12[CH-][S+]1O2", "reactions_kcal_mol": [{"product": "C[C@H](N)[C@@]1(N2C(=S)C2(C)C)CSO1", "reaction_energy": -30.0, "barrier": 18.7, "error": 0.9}]}


{"reactant": "C=C(S)C1CC1.NC(O)(F)F", "reactions_kcal_mol": [{"product": "CC(S)(NC(O)(F)F)C1CC1", "reaction_energy": -14.9, "barrier": 54.2, "error": 0.8, "type": "addition"}, {"product": "OC(F)(F)NCC(S)C1CC1", "reaction_energy": -13.6, "barrier": 83.9, "error": 0.8, "type": "addition"}]}


{"reactant": "CN1CCC1(C)CBr", "reactions_kcal_mol": [{"product": "CN1CCCC1(C)Br", "reaction_energy": -26.8, "barrier": 55.2, "error": 0.6}]}


{"reactant": "CC(C)/C=C(\\Br)C(C)C", "reactions_kcal_mol": [{"product": "Br.CC(C)=C=CC(C)C", "reaction_energy": 30.8, "barrier": 64.2, "error": 0.7, "type": "loss of hydrogen bromide"}]}


{"reactant": "OC(=[OH+])Cc1ccc(C(F)(F)F)cc1", "reactions_kcal_mol": [{"product": "OC(O)[CH+]c1ccc(C(F)(F)F)cc1", "reaction_energy": 36.8, "barrier": 47.0, "error": 1.0, "type": "[1,2] hydrogen shift"}, {"product": "O.[O+]#CCc1ccc(C(F)(F)F)cc1", "reaction_energy": 16.0, "barrier": 52.2, "error": 1.0, "type": "loss of water"}]}


{"reactant": "CC#CC1CO1.COB1CC1Cl", "reactions_kcal_mol": [{"product": "C=C=C1[C@H](Cl)CB(OC)[C@H]1CO", "reaction_energy": -75.8, "barrier": 37.4, "error": 0.8}]}


{"reactant": "NC(N)C1(S)CN1", "reactions_kcal_mol": [{"product": "NCC(=S)C(N)N", "reaction_energy": -10.7, "barrier": 32.2, "error": 0.5}, {"product": "[CH2-]/[NH+]=C(/S)C(N)N", "reaction_energy": 21.9, "barrier": 44.7, "error": 0.5, "type": "ring opening"}, {"product": "N.N=CC1(S)CN1", "reaction_energy": 15.7, "barrier": 58.0, "error": 0.5, "type": "loss of ammonia"}, {"product": "CNC(=S)C(N)N", "reaction_energy": -27.1, "barrier": 61.4, "error": 0.5}, {"product": "NC(N)C1=NC1.S", "reaction_energy": 30.6, "barrier": 64.9, "error": 0.5, "type": "loss of hydrogen sulfide"}, {"product": "NCC(S)=C(N)N", "reaction_energy": -18.6, "barrier": 69.8, "error": 0.5}]}


{"reactant": "C=CC(C)(C)CCN", "reactions_kcal_mol": [{"product": "CC1NCCC1(C)C", "reaction_energy": -14.2, "barrier": 54.2, "error": 0.6}, {"product": "C=CN.CC=C(C)C", "reaction_energy": 15.8, "barrier": 57.5, "error": 0.6}, {"product": "CC1(C)CCNCC1", "reaction_energy": -16.6, "barrier": 57.9, "error": 0.6}, {"product": "C=CC(C)(C)C=C.N", "reaction_energy": 14.3, "barrier": 72.3, "error": 0.6, "type": "loss of ammonia"}, {"product": "C=CC(CN)C(C)C", "reaction_energy": 1.0, "barrier": 133.6, "error": 0.8}]}